Calculated relative energies of isomers, kcal/mol (electronic energies, gas phase; best shapes found)

C=C1OPC(=P)CC1(C)F < C=C1OP[C@@]2(P)C[C@]1(F)C2 < C=C[C@@]1(F)C[C@@](P)(P=O)C1 < C=C(OP)C1(F)CC(=P)C1 < CC1=[O+][P-][C@@]2(P)C[C@]1(F)C2 < C#C[C@@]1(F)C[C@@](P)(PO)C1
0, 6 ± 1, 10 ± 1, 29 ± 1, 31 ± 1, 34 ± 1

---

CN=C=NCO < OC/N=C1/CN1 < C=[NH+]/[C-]=N\CO
0, 25 ± 1, 58 ± 1

---

C/N=C1/CC(=O)N(O)C1=S < C=NC1=CC(O)N(O)C1=S < C/N=C1\C(=S)N(O)[C@H]2O[C@@H]12 < C=NC1=C(S)N(O)[C@H]2O[C@@H]12 < C=N[C@]12S[C@H]1N(O)[C@H]1O[C@H]12 < CNC1=C2OC2N(O)C1=S
0, 21 ± 1, 38 ± 1, 52 ± 1, 55 ± 1, 77 ± 1

---

CC(=O)N=C=C(C)F < C=C(O)N=C=C(C)F < C/C(O)=N\C1=C(F)C1 < CC1(F)[C]N=C(O)C1
0, 15 ± 1, 28 ± 1, 30 ± 2

---

C[C@H]1OC[C@@H](Br)[C@@H](C)[C@]1(C)S < CC[C@H](Br)CO[C@H](C)C(C)=S < CCOC[C@@H](Br)[C@@H](C)C(C)=S < C=C[C@@](C)(S)[C@H](C)[C@H](Br)CO < C=COC[C@@H](Br)[C@@H](C)[C@H](C)S
0, 14 ± 1, 17 ± 1, 18 ± 1, 22 ± 1

---

C[C@]12CC[C@](CF)(C1)OC2=O < CC1(C)CC/C(=C\F)OC1=O < CC(=O)C1(C)CC/C(=C\F)O1 < CC(C)(CC=C=CF)C(=O)O < CC[C@]1(C)C[C@H](F)[C]OC1=O
0, 19 ± 1, 29 ± 1, 38 ± 1, 71 ± 1

---

c1nc[nH]n1 < C1=NCN=N1 < C1C2N=NN12 < C1=NN2CN12
0, 28 ± 1, 89 ± 1, 91 ± 1

---

NC1(C(=O)CS)C[SiH2]1 < NC1(/C(O)=C/S)C[SiH2]1 < N[C@]1([C@]2(O)CS2)C[SiH2]1 < NC1(/C(O)=C\S)C[SiH2]1
0, 9 ± 1, 12 ± 1, 14 ± 1

---

CC(=S)NP < CC(=N)SP < C=C(N)SP
0, 2 ± 1, 10 ± 1

---

C=C1[C@H](C)C=CS[C@H]1C < C=CC(=C)C(C)CC=S < C/C=C1/C[C@H](C=S)[C@H]1C ≈ C/C=C1\C[C@@H](C=S)[C@H]1C
0, 21 ± 1, 24 ± 1, 24 ± 1